Calculated reaction path (gas phase, no zero-point energy; machine-learned potential, ±3 kJ/mol)

CN1C(=S)[C@@H]2CCC(=O)[C@@H]21 → CN=C=S.O=C1C=CCC1 (retro-[2+2] cycloaddition)

Start (Å)
C 1.81 -0.91 -1.40
N 1.19 0.05 -0.51
C 1.24 0.13 0.84
S 2.12 -0.68 1.95
C 0.07 1.12 0.87
C -1.20 0.53 1.48
C -1.66 -0.54 0.47
C -1.23 0.01 -0.88
O -1.75 -0.20 -1.94
C -0.00 0.89 -0.66
H 1.51 -0.68 -2.41
H 1.50 -1.92 -1.14
H 2.89 -0.84 -1.31
H 0.33 2.11 1.22
H -1.96 1.31 1.56
H -1.01 0.13 2.47
H -2.72 -0.75 0.48
H -1.12 -1.47 0.64
H 0.10 1.71 -1.37

Saddle point (Å), 212 kJ/mol above the start
C 2.79 -0.66 -1.15
N 1.61 0.15 -0.87
C 1.07 -0.01 0.28
S 1.40 -1.03 1.57
C -0.18 1.01 0.53
C -1.25 0.45 1.48
C -1.99 -0.57 0.62
C -1.90 0.02 -0.78
O -2.61 -0.23 -1.73
C -0.79 0.98 -0.77
H 2.99 -0.63 -2.22
H 2.66 -1.69 -0.82
H 3.66 -0.25 -0.63
H 0.29 1.94 0.84
H -1.91 1.26 1.78
H -0.80 0.02 2.37
H -3.02 -0.75 0.90
H -1.46 -1.52 0.62
H -0.45 1.51 -1.65

Product (Å), 6 kJ/mol from the start
C 2.02 -1.14 -2.22
N 2.16 -1.15 -0.80
C 1.83 -1.34 0.31
S 1.48 -1.55 1.85
C -0.49 1.76 1.15
C -1.43 0.82 1.85
C -1.83 -0.18 0.76
C -1.02 0.21 -0.46
O -1.00 -0.38 -1.52
C -0.26 1.43 -0.12
H 0.98 -0.96 -2.48
H 2.35 -2.09 -2.62
H 2.64 -0.35 -2.64
H -0.04 2.61 1.66
H -2.29 1.36 2.26
H -0.92 0.34 2.69
H -2.89 -0.13 0.51
H -1.60 -1.21 1.03
H 0.39 1.93 -0.82

Changing bonds at start, saddle and product (Å; atoms numbered as listed): N2–C10 1.47, 2.55, 3.59; C3–C5 1.53, 1.64, 3.96


CCC(CO)N[SiH3] → CCC(N)CO[SiH3]

Start (Å)
C -0.56 2.28 1.33
C -0.90 1.33 0.19
C -0.18 -0.01 0.26
C 1.32 0.15 0.11
O 1.96 -1.12 0.09
N -0.66 -0.89 -0.79
Si 0.04 -2.33 -1.43
H -0.71 1.80 2.30
H 0.47 2.63 1.29
H -1.20 3.16 1.30
H -0.67 1.79 -0.77
H -1.97 1.14 0.20
H -0.36 -0.44 1.26
H 1.54 0.61 -0.86
H 1.73 0.78 0.90
H 1.86 -1.53 0.95
H -1.66 -0.83 -0.91
H 1.18 -2.09 -2.34
H -1.07 -2.89 -2.24
H 0.42 -3.35 -0.43

Saddle point (Å), 138 kJ/mol above the start
C -0.46 2.45 0.41
C -0.84 1.08 -0.12
C -0.21 -0.02 0.71
C 1.36 -0.09 0.60
O 1.66 -1.44 0.36
N -0.56 -1.40 0.29
Si 0.29 -1.90 -1.26
H -0.80 2.58 1.44
H 0.62 2.60 0.39
H -0.91 3.24 -0.19
H -0.52 0.97 -1.16
H -1.93 0.97 -0.11
H -0.52 0.09 1.76
H 1.69 0.54 -0.23
H 1.83 0.27 1.52
H 0.44 -1.84 0.75
H -1.51 -1.68 0.49
H 0.99 -0.84 -1.99
H -0.91 -2.15 -2.12
H 0.90 -3.24 -1.14

Product (Å), -42 kJ/mol from the start
C -0.72 1.73 -0.80
C -1.28 0.49 -0.12
C -0.56 0.10 1.16
C 0.92 -0.16 0.95
O 1.13 -1.25 0.06
N -1.27 -1.03 1.76
Si 1.74 -1.10 -1.45
H -0.69 2.57 -0.11
H 0.28 1.58 -1.19
H -1.35 2.02 -1.65
H -1.25 -0.36 -0.81
H -2.33 0.64 0.13
H -0.64 0.94 1.87
H 1.43 0.74 0.59
H 1.38 -0.43 1.91
H -1.14 -1.84 1.16
H -0.85 -1.28 2.65
H 2.69 0.03 -1.49
H 0.68 -0.85 -2.45
H 2.42 -2.37 -1.77

Bond lengths, start to saddle to product (Å; atoms in order): O5–H16 0.96, 1.35, 2.59; N6–Si7 1.72, 1.84, 4.39; O5–Si7 2.73, 2.17, 1.63; N6–H16 3.12, 1.19, 1.01